Easiest reactions found, calculated (gas phase, electronic energies; products apart)

Reactions of O=C1CCP2=NC=2C1

| product | barrier (kcal/mol) | reaction energy (kcal/mol) | kind |
|---|---|---|---|
| C=C1CCP(C#N)O1 | 37.2 ± 0.6 | -26.3 ± 0.6 |  |
| OC1=CCP2=NC=2C1 | 67.3 ± 0.6 | 9.0 ± 0.6 | [1,3] hydrogen shift |
| OC1=CC2=P(=N2)CC1 | 67.6 ± 0.6 | 9.9 ± 0.6 | [1,3] hydrogen shift |


Reactions of CC(C)N1OCCO1

| product | barrier (kcal/mol) | reaction energy (kcal/mol) | kind |
|---|---|---|---|
| CC(C)=NOCCO | 51.4 ± 0.6 | -32.4 ± 0.6 |  |
| CC(C)N=O.CC=O | 70.9 ± 0.6 | -9.5 ± 0.6 | loss of acetaldehyde |
| C1CO1.CC(C)N=O | 74.8 ± 1.0 | 16.9 ± 0.6 |  |


Reactions of C[C@H]1C[C@](C)([C@H](C)P)O1

| product | barrier (kcal/mol) | reaction energy (kcal/mol) | kind |
|---|---|---|---|
| C=C(C)C(C)P.CC=O | 54.7 ± 0.6 | 10.5 ± 0.6 | retro-[2+2] cycloaddition |
| CC=P.C[C@H]1C[C@@H](C)O1 | 86.2 ± 0.7 | 26.0 ± 0.6 |  |
| C.C[C@H]1C[C@](C)(C=P)O1 | 89.9 ± 2.1 | 19.8 ± 0.6 | loss of methane |